Computed activation energies (gas phase, no zero-point energy; relative to the pair in contact; machine-learned potential, ±1.1 kcal/mol)

C=[N+]([O-])[O-].CN(C)C1=CC(=O)C=CC1=O
1. CN(C)C1=CC(=O)C(C[N+](=O)[O-])C=C1[O-]; barrier 9.0 kcal/mol
2. C=[N+]([O-])OC1C=C([O-])C(N(C)C)=CC1=O; barrier 21.7 kcal/mol